Isomers by computed energy, kcal/mol (gas phase, no zero-point energy; best shapes found; from a machine-learned potential)

isomer,energy
C[C@@H]1SBS[C@@](C)(O)P1CO,0.0
BS[C@@](C)(O)P1COS[C@H]1C,43.2 ± 0.8
BSC(C)(O)P(CO)C(C)=S,45.1 ± 0.8

---

isomer,energy
[O-]/C(O)=C\O,0.0
O=C(O)C[O-],2.4 ± 0.2
[O-]/C(O)=C/O,3.1 ± 0.2
[CH2-]OC(=O)O,28.0 ± 0.2

---

isomer,energy
[O-]CCc1ccccc1,0.0
OC[CH-]c1ccccc1,1.3 ± 0.4
OCCc1[c-]cccc1,12.1 ± 0.4
O=CC[C-]1C=CCC=C1,20.3 ± 0.4
OCCc1c[c-]ccc1,22.5 ± 0.4
O[CH-]Cc1ccccc1,34.3 ± 0.4
C1=CC2C=C[C-]1CCO2,62.7 ± 0.4

---

isomer,energy
CNC1C=C1C(N)=O,0.0
C=NC1C/C1=C(\N)O,3.3 ± 0.6
C/[NH+]=C\C=C=C(N)[O-],9.8 ± 0.6

---

isomer,energy
C=C=C/C(CC)=N/C,0.0
C=C=CC(CC)N=C,6.0 ± 0.6
C=C1/C(=N\C)C1CC,18.8 ± 0.6
C=C1/C(=C\CC)N1C,22.3 ± 0.6
C=C=C1C(CC)N1C,27.7 ± 0.6

---

isomer,energy
CNC1(C)CSSC1,0.0
C/N=C(/C)CSSC,7.5 ± 0.6
CNC(C)(C=S)CS,19.1 ± 0.6